Lowest calculated barriers found (electronic energies, gas phase; reactants and products apart; machine-learned potential)

F[C@H]1[C@@H]2CCN1C2

| product | barrier (kcal/mol) | reaction energy (kcal/mol) |
|---|---|---|
| C=CCC/N=C/F | 46.7 ± 2.1 | -10.2 ± 0.5 |
| C[C@H]1CC=N[C@H]1F | 52.2 ± 2.1 | -29.4 ± 0.5 |

---

C/C(=N\C=O)N(C)C(=O)O

| product | barrier (kcal/mol) | reaction energy (kcal/mol) |
|---|---|---|
| C/N=C(\C)NC=O.O=C=O | 3.0 ± 0.7 | -4.5 ± 0.7 |

---

C/C(N)=N/CO.CN(C)C1CN1

| product | barrier (kcal/mol) | reaction energy (kcal/mol) |
|---|---|---|
| C/C(=N/CO)N1CC1N(C)C.N | 54.3 ± 0.8 | 2.3 ± 0.8 |